Isomers, calculated energies in kcal/mol (electronic energies, gas phase; best shapes found; from a machine-learned potential, ±0.7 kcal/mol)

| isomer | energy |
|---|---|
| C=C[C@H](C)[C@@H](C)C1=NNCC1 | 0.0 |
| C=C[C@H](C)[C@@H](C)C1=[NH+][N-]CC1 | 26.6 |
| C=CC(C)C(C)=C=NNCC | 31.5 |

| isomer | energy |
|---|---|
| CCN(CO)C(F)(S)N=O | 0.0 |
| CC[NH+](CO)C(F)([S-])N=O | 5.6 |
| CCN(CO)C(F)([S-])[NH+]=O | 8.7 |